Computed activation energies (gas phase, no zero-point energy; relative to separate molecules; closed-shell steps only)

From NCC1=NCN=C1
* NCc1c[nH]cn1, barrier 36.0 ± 0.5 kcal/mol  ([1,5] hydrogen shift)
* NCc1cnc[nH]1, barrier 36.9 ± 0.5 kcal/mol  ([1,5] hydrogen shift)
* N/C=C1\C=NCN1, barrier 74.7 ± 0.5 kcal/mol  ([1,3] hydrogen shift)
* NCC1=NCN[C]1, barrier 79.7 ± 0.5 kcal/mol  ([1,2] hydrogen shift)

From CC/C(Br)=C(\F)N=N
* CCC1(Br)NN=C1F, barrier 40.8 ± 0.6 kcal/mol  (ring closure (ring of 4))
* Br.CCC#CF.N#N, barrier 56.4 ± 0.6 kcal/mol
* C/C=C(Br)/C(F)=N/N, barrier 75.8 ± 0.7 kcal/mol  ([1,5] hydrogen shift)
* Br.CC=C=C(F)N=N, barrier 79.2 ± 0.6 kcal/mol  (loss of hydrogen bromide)
* C/C=C(Br)\C(F)=N\N, barrier 79.5 ± 0.7 kcal/mol  ([1,5] hydrogen shift)
* N/N=C(\F)C1(Br)CC1, barrier 81.8 ± 0.6 kcal/mol

From CS/C(C)=C/O.S=c1cnoo1
* CS[C@@](C)(C=O)[C@]1(S)C=NOO1, barrier 24.2 ± 0.8 kcal/mol  (addition)
* CS[C@@](C)(C=O)[C@@]1(S)C=NOO1, barrier 25.3 ± 0.8 kcal/mol  (addition)
* CS[C@@](C)(C=O)S[C@H]1C=NOO1, barrier 30.6 ± 0.9 kcal/mol  (addition)
* CS[C@@](C)(C=O)S[C@@H]1C=NOO1, barrier 35.9 ± 0.9 kcal/mol  (addition)

From C=C(CF)[C-]1C2O[S+]12.CN1CSP1S
* CN(CSC/C(CF)=C1\COS1)P=S, barrier 24.5 ± 2.2 kcal/mol
* C/C(CF)=C1/SOC1SP1SCN1C, barrier 29.7 ± 1.0 kcal/mol
* C/C(CF)=C1\C2O[S+]12.CN1CSP1[S-], barrier 30.8 ± 2.2 kcal/mol  (hydrogen transfer between molecules)

From C[C@@H](P)[C@H]1C[C@@]1(C)F
* C/C(F)=C(\C)C(C)P, barrier 72.3 ± 0.6 kcal/mol
* C=C1C[C@@H]1[C@@H](C)P.F, barrier 72.4 ± 0.6 kcal/mol  (loss of hydrogen fluoride)
* C/C(P)=C/C(C)(C)F, barrier 73.6 ± 0.6 kcal/mol
* C=C(F)CCC(C)P, barrier 76.4 ± 2.1 kcal/mol
* CC1=C[C@@H]1[C@@H](C)P.F, barrier 79.1 ± 0.6 kcal/mol  (loss of hydrogen fluoride)
* C[C@H]1P[C@]2(C)C[C@H]12.F, barrier 85.4 ± 0.6 kcal/mol  (loss of hydrogen fluoride)
* C.C[C@@]1(F)C[C@@H]1C=P, barrier 89.4 ± 2.1 kcal/mol  (loss of methane)

From CNC=C=C(F)NCS
* C/N=C/C#CNCS.F, barrier 27.6 ± 0.6 kcal/mol  (loss of hydrogen fluoride)
* C[NH2+]C=C=C(F)[N-]CS, barrier 36.4 ± 0.6 kcal/mol  ([1,5] hydrogen shift)
* CNC=C=C(F)[NH2+]C[S-], barrier 40.7 ± 0.7 kcal/mol  ([1,3] hydrogen shift)
* CN/C=C/C(F)=N/CS, barrier 42.2 ± 0.7 kcal/mol  ([1,3] hydrogen shift)

From S=C1CC2COON12
* O=[N+]1C(=S)CC1C[O-], barrier 5.9 ± 2.1 kcal/mol  (ring opening)
* O=[O+]CC1CC([S-])=N1, barrier 30.3 ± 2.1 kcal/mol  (ring opening)
* O=CCCC(=S)N=O, barrier 31.1 ± 0.6 kcal/mol

From C[C@@H]1[C@H]2CNCP12
* CC1=CCNCP1, barrier 56.8 ± 2.1 kcal/mol
* CCC1=PCNC1, barrier 64.7 ± 0.6 kcal/mol
* C=CC1CNCP1, barrier 67.8 ± 0.5 kcal/mol